[R]C=N with hydroxyborane (addition): calculated barriers against R (gas phase, no zero-point energy; relative to separate molecules; lowest routes found; ±0.5 kcal/mol)

R = fluoro: BO.N=CF → BOC(N)F

barrier, kcal/mol
BO.N=CF → BOC(N)F: 39
BO.N=CS → BOC(N)S: 34
BO.N=CC1CO1 → BO[C@H](N)[C@H]1CO1: 36
BO.N=CC1CC1 → BOC(N)C1CC1: 33
BO.C#CC=N → BOC(N)C#C: 34
BO.CN(C)C=N → BOC(N)N(C)C: 20
BO.CS(=O)(=O)C=N → BOC(N)S(C)(=O)=O: 41
BO.C=N → BOCN: 34